[3,3] sigmatropic shift, calculated reaction energy (gas phase, no zero-point energy; closed-shell steps only; ±3 kJ/mol)

reaction energy in kJ/mol
C#CCOC(=C)PN → C=C=CCC(=O)PN: -99
C=C=N/C(C=C)=C/O → N#CCCC=C=CO: -57
C=NCC(C#CC)NC → C=NCC(C)=C=CNC: +1
C=N[C@@]1(O)NCC=C[C@H]1C → C/C=C/C1CN=C(O)NC1: -72
CC#CSC1(C)CC1=O → CC(=C=S)OC1=C(C)C1: +92
C=C1CCN(C=O)C1CC → CC/C=C1\CCN=COC1: +89